Computed reactions and their energies (gas phase, electronic energies; products apart; closed-shell steps only; ±3 kJ/mol)

reactant: S=[C:2](N=[C:3]1OCCO1)[F:1]
product: S=[C:2]=N[C:3]1([F:1])OCCO1
bonds: broken F1–C2; formed F1–C3
reaction energy: -30 kJ/mol

reactant: FC(N=C1OC[CH2:2][O:3]1)=[S:1]
product: FC1=NC(=[O:3])OC[CH2:2][S:1]1
bonds: broken C2–O3; formed S1–C2
reaction energy: -45 kJ/mol

reactant: FC(N=[C:2]1OC[CH2:3]O1)=[S:1]
product: F/C(=N/[C@:2]12OC[C@H:3]1O2)[SH:1]
bonds: broken C3–H4; formed S1–H4, C2–C3
reaction energy: +194 kJ/mol

reactant: C[C@H]1[C@@](C)(F)C(=[CH2:1])[S:2][C@H:3]1[CH2:4]C
product: C[C@@H]([C@@](C)(F)C([CH3:1])=[S:2])/[CH:3]=[CH:4]\C
bonds: broken S2–C3, C4–H5; formed C1–H5
reaction energy: +68 kJ/mol

reactant: CO/C(=C(\CN)[OH:3])[CH2:1][OH:2]
product: COC(C(CN)=[O:3])=[CH2:1].[OH2:2]
bonds: broken C1–O2, O3–H4; formed O2–H4
reaction energy: -14 kJ/mol

reactant: CO/[C:1](CO)=[C:2](/O)C[NH2:3]
product: CO[C@@H:1](CO)[C@@:2]1(O)C[NH:3]1
bonds: broken N3–H4; formed C1–H4, C2–N3
reaction energy: +47 kJ/mol

reactant: C[O:1]/[C:2](=C(/O)CN)[CH2:3]O
product: C[OH:1].NCC(O)=[C:2]=[CH:3]O
bonds: broken O1–C2, C3–H4; formed O1–H4
reaction energy: +119 kJ/mol

reactant: CO/C(CO)=[C:1](/[OH:2])[CH2:3]N
product: COC(CO)=[C:1]=[O:2].N[CH3:3]
bonds: broken C1–C3, O2–H4; formed C3–H4
reaction energy: +128 kJ/mol

reactant: O[CH2:1][CH+:2]c1ccc(Cl)cc1
product: [OH+]=[CH:1][CH2:2]c1ccc(Cl)cc1
bonds: broken C1–H3; formed C2–H3
reaction energy: -15 kJ/mol

reactant: O[CH2:1][CH+]c1ccc(Cl)c[cH:2]1
product: [OH+]=[CH:1]/C=C1/C=CC(Cl)=C[CH2:2]1
bonds: broken C1–H3; formed C2–H3
reaction energy: +6 kJ/mol

reactant: Clc1ccc([CH+][CH2:1][OH:2])cc1
product: Clc1ccc(/C=[CH:1]/[OH2+:2])cc1
bonds: broken C1–H3; formed O2–H3
reaction energy: +76 kJ/mol

reactant: O[CH2:1][CH+:2]c1ccc(Cl)[cH:3][cH:4]1
product: O[CH2:1][C@@H:3]1C(Cl)=C[CH+]C2=[CH:2][C@@H:4]21
bonds: broken C1–C2; formed C1–C3, C2–C4
reaction energy: +303 kJ/mol

reactant: Clc1ccc([CH+:3][CH2:1][OH:2])cc1
product: Clc1ccc(/[CH:3]=[O+:2]\[CH3:1])cc1
bonds: broken C1–C3, O2–H4; formed C1–H4, O2–C3
reaction energy: -18 kJ/mol